Calculated barriers (gas phase, electronic energies; ±0.6 kcal/mol)

CC/[N:1]=[C:2](\F)COC[OH:3]>>CC[NH:1][C:2]1(F)COC[O:3]1
broken O3–H4; formed N1–H4, C2–O3
barrier 44.3 kcal/mol

CC/N=C(\F)C[O:1][CH2:2][OH:3]>>CC/N=C(\F)C[OH:1].[CH2:2]=[O:3]
broken O1–C2, O3–H4; formed O1–H4
barrier 51.1 kcal/mol

CC/N=[C:1](\[F:2])[CH2:3]OCO>>CCN=[C:1]=[CH:3]OCO.[FH:2]
broken C1–F2, C3–H4; formed F2–H4
barrier 59.1 kcal/mol

CC/[N:1]=C(\F)[CH2:2]OCO>>CC[NH:1]/C(F)=[CH:2]/OCO
broken C2–H3; formed N1–H3
barrier 71.0 kcal/mol

OCOC/C(F)=[N:3]/[CH2:2][CH3:1]>>OCOCC(F)=[NH:3].[CH2:1]=[CH2:2]
broken C1–H4, C2–N3; formed N3–H4
barrier 79.7 kcal/mol